Partners for CC(C)CN=C=N: lowest computed barriers found (gas phase, no zero-point energy; reactants and products apart; closed-shell steps only)

barrier and reaction energy in kcal/mol
nitrone → CC(C)CON(C)CNC#N   71.5 ± 0.8   -18.9 ± 0.8
ozone → CC(C)/C=N/C#N.OOO   17.3 ± 2.1   -35.3 ± 0.7
vinyl alcohol → CC(C)CN(C#N)C(C)O   27.9 ± 0.7   -27.4 ± 0.7
hydrogen bromide → CC(C)C/N=C(/N)Br   4.5 ± 0.6   -20.2 ± 0.6
phosphoric acid → CC(C)CNC(=N)OP(=O)(O)O   5.0 ± 0.8   -23.4 ± 0.8
acetic acid → CC(C)CN(C#N)C(C)(O)O   28.8 ± 0.8   -1.2 ± 0.8
hydrogen fluoride → CC(C)C/N=C(/N)F   24.3 ± 0.6   -16.9 ± 0.6
hydroxylamine → CC(C)CNC(=N)NO   28.6 ± 0.6   -25.3 ± 0.6
methanethiol → CSC(=N)NCC(C)C   33.5 ± 0.6   -23.7 ± 0.6
2-methoxybutadiene → C=C(CCC(=N)/N=C/C(C)C)OC   34.3 ± 0.9   -22.5 ± 0.9